Easiest reactions found, calculated (electronic energies, gas phase; reactants and products apart; machine-learned potential)

{
 "reactant": "BC/C=C(/CC)CBr",
 "reactions_kcal_mol": [
  {
   "product": "CC[C@@H](CBr)[C@H]1BC1",
   "reaction_energy": 13.7,
   "barrier": 25.3,
   "error": 0.6
  },
  {
   "product": "B/C=C\\C(=C)CC.Br",
   "reaction_energy": 19.9,
   "barrier": 37.8,
   "error": 0.6,
   "type": "loss of hydrogen bromide"
  },
  {
   "product": "CB/C=C(/CC)CBr",
   "reaction_energy": -13.4,
   "barrier": 52.0,
   "error": 0.6
  },
  {
   "product": "BCCC1(CBr)CC1",
   "reaction_energy": 9.6,
   "barrier": 83.6,
   "error": 2.1
  }
 ]
}

* * *

{
 "reactant": "N/C=N/C[SiH3].P[C@@H]1C[C@H]1Cl",
 "reactions_kcal_mol": [
  {
   "product": "NCN(C[SiH3])P[C@@H]1C[C@H]1Cl",
   "reaction_energy": -12.9,
   "barrier": 54.4,
   "error": 0.8,
   "type": "addition"
  },
  {
   "product": "C[C@@H](P)[C@@H](Cl)[SiH2]C/N=C/N",
   "reaction_energy": -37.2,
   "barrier": 61.5,
   "error": 2.1
  },
  {
   "product": "N/C=N/C[SiH2]Cl.PC1CC1",
   "reaction_energy": -39.2,
   "barrier": 67.5,
   "error": 0.7
  }
 ]
}